Computed reactions, easiest found (gas phase, electronic energies; products apart, ions in contact; machine-learned potential)

{"reactant": "OC1C/C1=N/Br", "reactions_kcal_mol": [{"product": "Br.N#CCC=O", "reaction_energy": -44.5, "barrier": 15.2, "error": 0.5, "type": "loss of hydrogen bromide"}, {"product": "N#CCC=[OH+].[Br-]", "reaction_energy": 10.7, "barrier": 24.5, "error": 2.0, "type": "loss of bromide"}, {"product": "C=C(C=O)NBr", "reaction_energy": -27.1, "barrier": 25.0, "error": 0.4}, {"product": "C=C1C(O)N1Br", "reaction_energy": 4.3, "barrier": 29.5, "error": 2.1, "type": "[1,3] shift of a group"}, {"product": "OC(Br)C1=NC1", "reaction_energy": -16.2, "barrier": 39.0, "error": 2.0}]}